Isomers, calculated energies in kcal/mol (electronic energies, gas phase; best shapes found; from a machine-learned potential, ±0.6 kcal/mol)

| isomer | energy |
|---|---|
| C=C(O)[Si](C)(O)C=O | 0.0 |
| CC(=O)[Si@@]1(C)O[C@@H]1O | 24.4 |
| C=C(O)[Si@@]1(C)O[C@@H]1O | 29.0 |

---

| isomer | energy |
|---|---|
| C=NC(/C(N)=C\O)N(C)O | 0.0 |
| CN(O)[C@@H]1N(C)[C@@]1(N)C=O | 5.7 |
| C=NC(C(=[NH2+])CO)N(C)[O-] | 26.2 |

---

| isomer | energy |
|---|---|
| N#CC1=C(S)SCC1 | 0.0 |
| C/C=C(/C#N)C(=S)S | 16.0 |
| CC1SC(S)=C1C#N | 16.0 |
| C/C=C1/C(=N)SC1=S | 17.5 |
| C=CC(C#N)=C(S)S | 17.9 |

---

| isomer | energy |
|---|---|
| FCC1CSC=CC1=S | 0.0 |
| FCC1=C(S)C=CSC1 | 7.0 |
| C=C(CF)C(=S)CC=S | 25.9 |
| FCC1=C([S-])C=C[SH+]C1 | 56.4 |

---

| isomer | energy |
|---|---|
| CS[C@@]1(N)CNCC[C@H]1C | 0.0 |
| C=NCC(N)(SC)C(C)C | 18.0 |
| C[NH2+][C@]1([S-])CNCC[C@H]1C | 26.1 |

---

| isomer | energy |
|---|---|
| CN[C@@]1(C)S[C@@H]1COC | 0.0 |
| CNC(C)(S)/C=C/OC | 1.8 |
| C[NH2+]C(C)([S-])/C=C/OC | 17.0 |

---

| isomer | energy |
|---|---|
| CC1=NNC(C)(C)CO1 | 0.0 |
| CC1(C)COC2(C)NN12 | 15.6 |
| C=C1NNC(C)(C)CO1 | 20.8 |
| C=C(C)COC(=C)NN | 33.9 |
| C=C=NNC(C)(C)CO | 35.5 |
| C#CNNC(C)(C)CO | 52.4 |
| C=C(NN=C(C)C)[OH+][CH2-] | 112.8 |

---

| isomer | energy |
|---|---|
| C/C(=C/F)C(=O)CO | 0.0 |
| C=C1[C@@H](F)[C@@]1(O)CO | 38.9 |
| C[C@@]12OC[C@]1(O)[C@@H]2F | 39.6 |

---

| isomer | energy |
|---|---|
| C[Si](C)(O)CC=O | 0.0 |
| C[Si]1(O)CCOC1 | 14.3 |
| C=C[Si](C)(O)CO | 23.3 |
| COCC[Si](C)=O | 44.1 |
| CCOC[Si](C)=O | 47.1 |
| C=[Si](O)CCOC | 58.7 |

---

| isomer | energy |
|---|---|
| CC1=NCOC1F | 0.0 |
| C=NC(=C)C(O)F | 18.4 |
| OC(F)C1=NCC1 | 21.6 |
| C=N[C@@]1(C)O[C@H]1F | 29.3 |
| C/N=C1/CC1(O)F | 45.6 |
| OC/N=C1/CC1F | 48.3 |